Isomers by computed energy, kJ/mol (electronic energies, gas phase; best shapes found; from a machine-learned potential)

isomer,energy
O=CCCC(=O)CC(F)F,0
C=CCOC(=O)CC(F)F,11 ± 3
OC1(CC(F)F)CC=CO1,24 ± 3
CC1CO/C(=C\C(F)F)O1,51 ± 3
C=CCO/C(O)=C/C(F)F,111 ± 3
C=CCO/C(O)=C\C(F)F,123 ± 3

isomer,energy
C=C(/C=C/Br)C(C)C,0
CC(C)C1=CC(Br)C1,21 ± 2
C[C@@H]1C[C@@]1(C)/C=C/Br,31 ± 2
C[C@@H]1C[C@]1(C)/C=C/Br,34 ± 2

isomer,energy
CS(=O)/C=C/COC(=O)CF,0
C=CC(OC(=O)CF)S(C)=O,4 ± 3
CSOC/C=C/OC(=O)CF,14 ± 3
C=CC1OC(O)(CF)O[S+]1[CH2-],112 ± 3
C=C[C-]1OC(O)(CF)O[S+]1C,218 ± 3

isomer,energy
N[SiH](O)/C(=C/CS)C(=O)S,0
NO[SiH2]/C(=C/CS)C(=O)S,323 ± 3
NO[SiH2]/C(=C/CS)C(O)=S,324 ± 3
NO[SiH2]C1(CCS)SC1=O,334 ± 3

isomer,energy
C=C1CCCC1,0
C=CC(=C)CC,50 ± 1
C=CC1(C)CC1,84 ± 1
CCC1=CCC1,91 ± 1

isomer,energy
C=C/C(C)=C\F,0
C=CC(=C)CF,12 ± 2
C=CC1(F)CC1,47 ± 2
FCC1=CCC1,54 ± 2
FCC=C1CC1,93 ± 2